Computed reactions, easiest found (gas phase, no zero-point energy; closed-shell steps only; machine-learned potential, ±0.5 kcal/mol)

product, reaction energy, barrier (kcal/mol)

O=CC/C=C/Oc1ccccc1
C1=COC(Oc2ccccc2)C1	-8	59
O=CC/C=C1/OC2=CCC=CC21	41	126